Lowest calculated barriers found (gas phase, no zero-point energy; products apart; from a machine-learned potential, ±2 kJ/mol)

From CC#CCCCOF

| product | reaction energy (kJ/mol) | barrier (kJ/mol) | kind |
|---|---|---|---|
| CC#CCCC=O.F | -305 | 168 | loss of hydrogen fluoride |
| CC#CCC1CO1.F | -211 | 201 | loss of hydrogen fluoride |
| CC#CCCOCF | -295 | 211 |  |
| CC#CCC.O=CF | -315 | 240 |  |